Reactions found by calculation (electronic energies, gas phase; relative to separate molecules; from a machine-learned potential, ±0.9 kcal/mol)

reactant: C(=[S:1])=[CH:2]C1CS1.NC(=O)O[C:4]#[N:3]
product: NC(=O)O/[CH:4]=[N:3]/[S:1]C#[C:2]C1CS1
bonds: broken C2–H5; formed S1–N3, H5–C4
reaction energy: 0.0 kcal/mol
barrier: 41.6 kcal/mol